Lowest calculated barriers found (gas phase, no zero-point energy; relative to separate molecules; ±1 kcal/mol)

reaction, barrier, reaction energy (kcal/mol)
C#CNOC#C.CC(C)(F)P12=CC1O2 >> C#CON=C=CC1CP(C(C)(C)F)O1  21.2  -47.6